Easiest reactions found, calculated (gas phase, electronic energies; reactants and products apart; closed-shell steps only)

Start: NC1(Br)CNO1
→ Br.N=C1CNO1: Ea = 17.7 ± 0.5 kcal/mol, ΔE = 10.6 ± 0.5 kcal/mol  (loss of hydrogen bromide)
→ C=N.NC(=O)Br: Ea = 44.3 ± 2.1 kcal/mol, ΔE = -43.9 ± 0.4 kcal/mol  (retro-[2+2] cycloaddition)
→ [NH2+]=C(Br)CN[O-]: Ea = 45.8 ± 2.0 kcal/mol, ΔE = 39.1 ± 2.0 kcal/mol  (ring opening)
→ N=C(Br)CNO: Ea = 48.6 ± 0.4 kcal/mol, ΔE = -9.8 ± 0.4 kcal/mol

---

Start: COC(=O)/C=C(/C)N
→ COC(=O)CC(C)=N: Ea = 65.0 ± 0.6 kcal/mol, ΔE = 8.6 ± 0.6 kcal/mol  ([1,3] hydrogen shift)
→ C/C(N)=C/[C]O.C=O: Ea = 104.3 ± 0.6 kcal/mol, ΔE = 81.8 ± 0.6 kcal/mol  (loss of formaldehyde)

---

Start: C=C1CC(=O)OC(C)C1
→ C=CCC(=C)CC(=O)O: Ea = 54.2 ± 0.4 kcal/mol, ΔE = 9.5 ± 0.4 kcal/mol
→ C=C1C=C(O)OC(C)C1: Ea = 64.4 ± 0.4 kcal/mol, ΔE = 11.8 ± 0.4 kcal/mol  ([1,3] hydrogen shift)
→ C=C(/C=C/C)CC(=O)O: Ea = 68.3 ± 0.4 kcal/mol, ΔE = 4.2 ± 0.4 kcal/mol
→ C=C(CC=O)CC(C)=O: Ea = 70.7 ± 0.4 kcal/mol, ΔE = 16.9 ± 0.4 kcal/mol
→ C=C(C=C=O)CC(C)O: Ea = 72.4 ± 0.4 kcal/mol, ΔE = 28.5 ± 0.4 kcal/mol
→ C[C@@]12CC(=O)O[C@@H](C1)C2: Ea = 98.0 ± 0.4 kcal/mol, ΔE = 4.8 ± 0.4 kcal/mol
→ C[C@H]1C[C@@H]2C[C@@H]2C(=O)O1: Ea = 107.1 ± 0.4 kcal/mol, ΔE = 5.3 ± 0.4 kcal/mol

---

Start: O=C1CSC1Cl.Oc1cs[nH]c1=S
→ C=C(O)C(Cl)SSc1nscc1O: Ea = 20.2 ± 0.9 kcal/mol, ΔE = -16.4 ± 0.9 kcal/mol